Calculated reaction energies (electronic energies, gas phase; reactants and products apart; from a machine-learned potential, ±0.6 kcal/mol)

Reactions of C=CO.NC(=O)CN=C=O

| product | reaction energy (kcal/mol) |
|---|---|
| NC(=O)CNC(=O)CC=O | -27.8 |

Reactions of C=CO.O=C=NCC=O

| product | reaction energy (kcal/mol) |
|---|---|
| O=C=NCC(O)CC=O | -26.1 |
| CC(O)O/C=C\N=C=O | -16.3 |
| C=C(O)/C(O)=N\CC=O | -4.2 |

Reactions of C=CO.O=C=NCCO

| product | reaction energy (kcal/mol) |
|---|---|
| O=CCC(=O)NCCO | -28.6 |
| O=CC/C(O)=N\CCO | -12.1 |
| O=C(CCO)/N=C\CO | -10.1 |
| O=C(CCO)/N=C/CO | -12.4 |
| C=CO/C(O)=N\CCO | -1.6 |
| CC(O)C(=O)/N=C/CO | -14.7 |
| CC(O)C(=O)/N=C\CO | -13.9 |

Reactions of C=CO.CN=C=O

| product | reaction energy (kcal/mol) |
|---|---|
| CNC(=O)CC=O | -27.2 |
| C/N=C(/O)CC=O | -11.0 |
| C=NC(=O)CCO | -8.7 |
| C=NC(=O)C(C)O | -10.3 |
| C/N=C1\CC(O)O1 | 0.3 |
| C=CO/C(O)=N\C | 2.9 |

Reactions of C=CO.COCN=C=O

| product | reaction energy (kcal/mol) |
|---|---|
| COCNC(=O)CC=O | -27.7 |
| COC/N=C(/O)CC=O | -11.2 |
| C=NC(=O)CC(O)OC | -16.6 |

Reactions of O.O=C=NC[SiH3]

| product | reaction energy (kcal/mol) |
|---|---|
| O=C(O)NC[SiH3] | -22.6 |
| O=C=NC[SiH2]O.[H][H] | -17.4 |
| OC(O)=NC[SiH3] | -1.9 |
| CN=C=O.O[SiH3] | -23.1 |

Reactions of N#CCCN=C=O.O

| product | reaction energy (kcal/mol) |
|---|---|
| N#CCCNC(=O)O | -25.3 |
| N#CCCN=C(O)O | -3.0 |
| N=C(O)CCN=C=O | -9.3 |

Reactions of O.O=C=NCBr

| product | reaction energy (kcal/mol) |
|---|---|
| O=C(O)NCBr | -25.8 |
| OC(O)=NCBr | -6.9 |
| Br.O=C=NCO | 3.9 |